Calculated reactions, lowest barriers found (gas phase, no zero-point energy; reactants and products apart)

From C=CCC.C=CO

| product | barrier (kcal/mol) | reaction energy (kcal/mol) |
|---|---|---|
| CCC(C)CC=O | 27.7 ± 0.3 | -33.2 ± 0.3 |
| CCCCCC=O | 29.1 ± 0.3 | -32.5 ± 0.3 |
| C/C=C/CC(C)O | 37.8 ± 0.3 | -26.7 ± 0.3 |
| C/C=C\CC(C)O | 38.3 ± 0.3 | -25.8 ± 0.3 |
| C/C=C/CCCO | 39.5 ± 0.3 | -22.2 ± 0.3 |
| C=COC(C)CC | 48.1 ± 0.3 | -19.2 ± 0.3 |

---

From C#CN(OC)C(C)(C)C(C)=O

| product | barrier (kcal/mol) | reaction energy (kcal/mol) |
|---|---|---|
| C=C=NC(C)(C)C(C)=O.C=O | 24.4 ± 0.8 | -38.5 ± 0.8 |
| C=C(C)C(C)=O.C=C=NOC | 47.0 ± 0.8 | 3.7 ± 0.8 |
| CON=C=CCC(=O)C(C)C | 98.4 ± 0.8 | -16.9 ± 0.8 |